Loss of methane, calculated barrier (gas phase, electronic energies; closed-shell steps only; machine-learned potential)

(barrier; kcal/mol)
- C/C(=C/O)C(C)(F)CF → C.C/C(C=O)=C(\F)CF: 75 ± 1
- CCSN(C)C(C)S → C.CCSN(C)C=S: 83 ± 1
- CNC(C)(CP)CNCN → C.C/N=C(/CP)CNCN: 86 ± 2
- C=NC(C)(O)SCBr → C.C=NC(=O)SCBr: 89 ± 1
- CCC[C@@H](Cl)C[C@@H](C)S → C.CCCC(Cl)CC=S: 89 ± 2
- CBNOC(C)(C)N → C.CBNOC(C)=N: 92 ± 2